Computed reactions, easiest found (electronic energies, gas phase; products apart; machine-learned potential, ±0.4 kcal/mol)

Start: CCB(C)C=O

| product | barrier (kcal/mol) | reaction energy (kcal/mol) |
|---|---|---|
| C/C=[B-](\C)C=[OH+] | 40.7 | 20.4 |
| C=[B-](C=[OH+])CC | 42.2 | 28.9 |
| CCC1OB1C | 45.9 | -17.6 |
| CCB1OC1C | 49.2 | -15.0 |

Start: CCC1(F)CC(=O)OCN1C

| product | barrier (kcal/mol) | reaction energy (kcal/mol) |
|---|---|---|
| C/C=C1/CC(=O)OCN1C.F | 42.5 | 18.9 |
| C/C=C(\F)CC(=O)OCNC | 74.6 | 16.9 |
| CCC1(F)COCN1C.[C-]#[O+] | 105.3 | 21.6 |

Start: CC1(Br)CC1=O

| product | barrier (kcal/mol) | reaction energy (kcal/mol) |
|---|---|---|
| C=C(C)C(=O)Br | 24.9 | -32.7 |
| C=C(Br)C(C)=O | 48.5 | -24.6 |